Isomers, calculated energies in kJ/mol (gas phase, electronic energies; best shapes found; from a machine-learned potential, ±2 kJ/mol)

C/C=C(\Cl)C=C=S  0
C/C=C(\Cl)C#CS  62
CC=C=C=C(S)Cl  102

CC(C)(C=O)C[SiH3]  0
CC(/C=C/O)C[SiH3]  44
C[C@@]1(C[SiH3])C[C@@H]1O  76

OCc1ncccn1  0
OC=C1N=CCC=N1  87
C1=CNC2(CO2)N=C1  152

C/C=C/[C@@H]1CS[C@H](F)[C@H]1CC  0
C/C=C\[C@@H]1CS[C@H](F)[C@H]1CC  1
C=C[C@]1(C)CS[C@H](F)[C@H]1CC  6
CC[C@@H]1[C@@H](F)SC[C@]12C[C@H]2C  22